Easiest reactions found, calculated (gas phase, no zero-point energy; products apart; closed-shell steps only)

C/N=C/C(C)C(C)(O)O
- C/C=C/NC.CC(=O)O: barrier 1.27 ± 0.03 eV   ΔE = 0.29 ± 0.03 eV  (loss of acetic acid)
- C/N=C/C(C)C(C)=O.O: barrier 1.92 ± 0.03 eV   ΔE = 0.45 ± 0.03 eV  (loss of water)
- C=C(O)C(C)/C=N/C.O: barrier 3.05 ± 0.03 eV   ΔE = 0.88 ± 0.03 eV  (loss of water)
- CN/C=C(/C)C(C)(O)O: barrier 3.18 ± 0.03 eV   ΔE = 0.28 ± 0.03 eV  ([1,3] hydrogen shift)
- C.C/N=C/C(C)C(=O)O: barrier 4.31 ± 0.03 eV   ΔE = 0.01 ± 0.03 eV  (loss of methane)

* * *

C=C(OC)C(CC)ON=O
- C=C(OC)C(=O)CC.N=O: barrier 2.07 ± 0.03 eV   ΔE = 0.37 ± 0.09 eV
- CC/C=C(\CON=O)OC: barrier 2.21 ± 0.03 eV   ΔE = 0.19 ± 0.03 eV  ([3,3] sigmatropic shift)
- C=C(/C=C/C)OC.O=NO: barrier 2.43 ± 0.03 eV   ΔE = 0.59 ± 0.03 eV
- C=C(N=O)OC.CCC=O: barrier 2.44 ± 0.03 eV   ΔE = 0.43 ± 0.03 eV
- C=C(/C=C\C)OC.O=NO: barrier 2.45 ± 0.03 eV   ΔE = 0.72 ± 0.03 eV
- C=C(C=O)OC.CCN=O: barrier 2.81 ± 0.03 eV   ΔE = 0.45 ± 0.03 eV
- C=C.CO/C(C)=C\ON=O: barrier 2.82 ± 0.03 eV   ΔE = 1.37 ± 0.03 eV  (loss of ethylene)